Reactions found by calculation (electronic energies, gas phase; products apart, ions in contact; closed-shell steps only; from a machine-learned potential)

reactant: C=C(CS)[C:1](C)([OH:2])[Br:3]
product: C=C(CS)[C:1](C)=[O:2].[BrH:3]
bonds: broken C1–Br3, O2–H4; formed Br3–H4
barrier: 113 ± 2 kJ/mol
reaction energy: +37 ± 2 kJ/mol

reactant: C[C:2](O)(C(CS)=[CH2:1])[Br:3]
product: C/[C:2](O)=C(\CS)[CH2:1][Br:3]
bonds: broken C2–Br3; formed C1–Br3
barrier: 145 ± 2 kJ/mol
reaction energy: -2 ± 2 kJ/mol

reactant: C[C@@]1([NH:1]N[SH:2])C[C@@H]1N
product: C[C@@]1([NH2+:1]N[S-:2])C[C@@H]1N
bonds: broken S2–H3; formed N1–H3
barrier: 132 ± 2 kJ/mol
reaction energy: +83 ± 2 kJ/mol

reactant: C[C@@]1(N[NH:1][SH:2])C[C@@H]1N
product: C[C@@]1([NH+]=[NH:1])C[C@@H]1N.[SH-:2]
bonds: broken N1–S2
barrier: 138 ± 3 kJ/mol
reaction energy: +97 ± 2 kJ/mol

reactant: C[C@:1]1([NH:2][NH:3]S)[C@@H](N)[CH2:4]1
product: C[C:1](C(N)[CH2:4][NH:3]S)=[NH:2]
bonds: broken C1–C4, N2–N3; formed N3–C4
barrier: 197 ± 9 kJ/mol
reaction energy: -150 ± 2 kJ/mol

reactant: N[C@H]1C[C@@:2]1([CH3:1])[NH:3]NS
product: NC1C[C:2]1=[CH2:1].SN[NH2:3]
bonds: broken C1–H4, C2–N3; formed N3–H4
barrier: 319 ± 2 kJ/mol
reaction energy: +137 ± 2 kJ/mol

reactant: C/[O+:2]=C(\CCF)[OH:1]
product: C[OH+:2]C(CCF)=[O:1]
bonds: broken O1–H3; formed O2–H3
barrier: 209 ± 2 kJ/mol
reaction energy: +55 ± 2 kJ/mol

reactant: CC([N:3](CNN)[CH2:2][CH3:1])=[NH:4]
product: C/C(=[N:3]\CNN)[NH2:4].[CH2:1]=[CH2:2]
bonds: broken C1–H5, C2–N3; formed N4–H5
barrier: 254 ± 3 kJ/mol
reaction energy: +99 ± 3 kJ/mol

reactant: CC[N:1](C(C)=N)[CH2:2][NH:3]N
product: CC[NH:1]C(C)=N.N[N:3]=[CH2:2]
bonds: broken N1–C2, N3–H4; formed N1–H4
barrier: 278 ± 3 kJ/mol
reaction energy: +50 ± 3 kJ/mol

reactant: CC[N:1](C[NH:2]N)C(C)=N
product: CC[NH+:1](C[N-:2]N)C(C)=N
bonds: broken N2–H3; formed N1–H3
barrier: 283 ± 3 kJ/mol
reaction energy: +274 ± 3 kJ/mol

reactant: CC[N:1](CNN)C(=N)[CH3:2]
product: CC[NH+:1](CNN)C([NH-])=[CH2:2]
bonds: broken C2–H3; formed N1–H3
barrier: 312 ± 3 kJ/mol
reaction energy: +197 ± 3 kJ/mol

reactant: CCN(C(C)=N)[CH2:1][NH:2][NH2:3]
product: CCN(C(C)=N)[CH:1]=[NH:2].[NH3:3]
bonds: broken C1–H4, N2–N3; formed N3–H4
barrier: 316 ± 3 kJ/mol
reaction energy: -80 ± 3 kJ/mol

reactant: CCN(CNN)[C:1]([CH3:2])=[NH:3]
product: CCN(CNN)[C:1]#[N:3].[CH4:2]
bonds: broken C1–C2, N3–H4; formed C2–H4
barrier: 452 ± 3 kJ/mol
reaction energy: +77 ± 3 kJ/mol